[R]COCOC with chloride (substitution at carbon): computed barriers for 5 substituents R (gas phase, electronic energies; relative to the pair in contact; products in contact; lowest routes found; ±0.03 eV)

R = 2-thienyl: COCOCc1cccs1.[Cl-] → CCl.[O-]COCc1cccs1

barrier, reaction energy (eV)
R = trifluoromethyl, 1.89, +1.43
R = 2-thienyl, 1.37, +1.06
R = methyl, 1.70, +1.34
R = methoxy, 1.86, +1.41
R = tert-butyl, 1.88, +1.55